Easiest reactions found, calculated (electronic energies, gas phase; products apart; closed-shell steps only)

From COCSSC(C)(N)Cl
* COCSSC(C)=N.Cl, barrier 97 ± 3 kJ/mol; ΔE 56 ± 3 kJ/mol
* C=C(N)SSCOC.Cl, barrier 140 ± 3 kJ/mol; ΔE 76 ± 3 kJ/mol
* CC(=N)Cl.COCSS, barrier 173 ± 3 kJ/mol; ΔE 71 ± 3 kJ/mol
* C=O.CSSC(C)(N)Cl, barrier 318 ± 3 kJ/mol; ΔE 40 ± 3 kJ/mol
* C=C(N)Cl.COCSS, barrier 340 ± 3 kJ/mol; ΔE 111 ± 3 kJ/mol

From C#C/C=C/C(C)(N)C=S
* CC1(N)C=C=C=CSC1, barrier 262 ± 3 kJ/mol; ΔE 34 ± 3 kJ/mol
* C#C/C=C/C(=C)N.C=S, barrier 286 ± 9 kJ/mol; ΔE 93 ± 3 kJ/mol
* C#C/C=C/C(C)=N.C=S, barrier 289 ± 9 kJ/mol; ΔE 82 ± 3 kJ/mol
* C#C/C=C/C(=C)C=S.N, barrier 328 ± 3 kJ/mol; ΔE 55 ± 3 kJ/mol
* C#C[C@@H]1C[C@@](N)(C=S)C1, barrier 337 ± 9 kJ/mol; ΔE 20 ± 3 kJ/mol

From C[C@H]1C[C@](C)(F)[C@H]1[SiH3]
* CC1=C([SiH3])C(C)C1.F, barrier 234 ± 2 kJ/mol; ΔE 62 ± 2 kJ/mol
* CC1=C[C@H](C)[C@@H]1[SiH3].F, barrier 249 ± 2 kJ/mol; ΔE 77 ± 2 kJ/mol
* C/C(F)=C\[SiH3].C=CC, barrier 301 ± 9 kJ/mol; ΔE 84 ± 2 kJ/mol
* C[C@H]1C[C@](C)(F)C[SiH2]1, barrier 346 ± 2 kJ/mol; ΔE -112 ± 2 kJ/mol

From C=C(C)C(P)(CO)OC
* C=O.COC(P)=C(C)C, barrier 185 ± 3 kJ/mol; ΔE 67 ± 3 kJ/mol
* C=O.CC(C)=C(P)CO, barrier 202 ± 3 kJ/mol; ΔE 34 ± 3 kJ/mol
* C=C(C)C(=P)CO.CO, barrier 206 ± 3 kJ/mol; ΔE 46 ± 3 kJ/mol
* COC1(CO)PC1(C)C, barrier 243 ± 9 kJ/mol; ΔE -31 ± 3 kJ/mol
* C=C(C)C(=C)OC.OP, barrier 249 ± 3 kJ/mol; ΔE -1 ± 3 kJ/mol
* C=C(C)/C(P)=C\O.CO, barrier 291 ± 3 kJ/mol; ΔE 40 ± 3 kJ/mol
* C=C(C)C(P)OC.C=O, barrier 371 ± 3 kJ/mol; ΔE 81 ± 3 kJ/mol